Computed reactions and their energies (electronic energies, gas phase; relative to separate molecules; products apart, ions in contact; closed-shell steps only; machine-learned potential)

CO/[CH:1]=C(/C)[CH2:2][S:3]N → CO[CH:1](C(C)=[CH2:2])[S:3]N ([1,3] shift of a group): broken C2–S3; formed C1–S3; reaction energy 0.6 ± 0.6 kcal/mol

CC1=NN(C)C[CH2:1][CH:2]1[F:3] → CC1=NN(C)C[CH:1]=[CH:2]1.[FH:3] (loss of hydrogen fluoride): broken C1–H4, C2–F3; formed F3–H4; reaction energy 11.2 ± 0.6 kcal/mol

CC1=N[N:1](C)[CH2:2][CH2:3][CH:4]1F → CC(/N=[N:1]/C)=[CH:4]\F.[CH2:2]=[CH2:3] (retro-[4+2] cycloaddition): broken N1–C2, C3–C4; reaction energy 46.2 ± 0.6 kcal/mol

CN1CCC(F)C([CH3:1])=[N:2]1 → CN1CCC(F)C(=[CH2:1])[NH:2]1 ([1,3] hydrogen shift): broken C1–H3; formed N2–H3; reaction energy 15.2 ± 0.6 kcal/mol

CC1=N[N:1](C)[CH2:2]CC1F → CC1=N[NH+:1](C)[CH-:2]CC1F ([1,2] hydrogen shift): broken C2–H3; formed N1–H3; reaction energy 59.2 ± 0.7 kcal/mol

CC1=N[N:1](C)[CH2:2]C[CH:3]1F → CC(/N=[N:1]/C)=[C:3](\F)C[CH3:2] (rearrangement): broken N1–C2, C3–H4; formed C2–H4; reaction energy 13.8 ± 0.6 kcal/mol

C[C:3]1([O:2][CH3:1])C=[CH:4]CNO1 → C[C:3]1=C[CH2:4]CNO1.[CH2:1]=[O:2] (loss of formaldehyde): broken C1–H5, O2–C3; formed C4–H5; reaction energy 14.2 ± 0.6 kcal/mol

CO[C:1]1([CH3:2])C=CCN[O:3]1 → CO[C:1](/C=C\CN[OH:3])=[CH2:2] (rearrangement): broken C1–O3, C2–H4; formed O3–H4; reaction energy 16.1 ± 0.6 kcal/mol

CC(C)=C(O)[C:1](C)([OH:2])[OH:3] → CC(C)=C(O)[C:1](C)=[O:3].[OH2:2] (loss of water): broken C1–O2, O3–H4; formed O2–H4; reaction energy 3.5 ± 0.4 kcal/mol

CC(C)=C(O)[C:1](O)([CH3:2])[OH:3] → CC(C)=C(O)[C:1](O)=[CH2:2].[OH2:3] (loss of water): broken C1–O3, C2–H4; formed O3–H4; reaction energy 18.4 ± 0.4 kcal/mol

CC(C)=[C:1](O)[C:2](C)(O)[OH:3] → CC(C)=[CH:1]O.C[C:2](O)=[O:3] (loss of acetic acid): broken C1–C2, O3–H4; formed C1–H4; reaction energy -0.8 ± 0.4 kcal/mol

CC(C)=C(O)[C:1](O)([CH3:2])[OH:3] → CC(C)=C(O)[C:1](O)=[O:3].[CH4:2] (loss of methane): broken C1–C2, O3–H4; formed C2–H4; reaction energy -6.0 ± 0.4 kcal/mol

C/C=C(\C)[C@@:1]12C[C@@H:2]1[CH2:3][O:4]2 → C/C=C(\C)[C:1](C[CH:2]=[CH2:3])=[O:4] (rearrangement): broken C1–C2, C3–O4; reaction energy -35.4 ± 0.4 kcal/mol

C/C=C(\C)[C@@:1]12C[C@@H:2]1[CH2:3][O:4]2 → C/C=C(\C)[C:1]1=[CH:2]C1.[CH2:3]=[O:4] (retro-[2+2] cycloaddition): broken C1–O4, C2–C3; reaction energy 27.4 ± 0.4 kcal/mol

C/C(=[CH:1]\C)[C@@:2]12C[C@@H:3]1CO2 → CC1=[C:2]2C[C@H:3](CO2)[C@H:1]1C ([1,3] shift of a group): broken C2–C3; formed C1–C3; reaction energy 24.3 ± 0.4 kcal/mol

C=C=[C:1]1/C(=C(\Cl)[CH:3](C)C)[CH2:2]1 → C=C=[C:1]=C(C(Cl)=[C:3](C)C)[CH3:2] (rearrangement): broken C1–C2, C3–H4; formed C2–H4; reaction energy -19.7 ± 0.7 kcal/mol

[O-][N+:2](=[C:1]1C=CC(O)(C2=CC2)C=C1)[O-:3] → O=[N:2][O:3][C-:1]1C=CC(O)(C2=CC2)C=C1 ([1,2] shift of a group): broken C1–N2; formed C1–O3; reaction energy 25.2 ± 0.9 kcal/mol

NC1=[N:2][N:3]1CO.NN[CH:1]1CNS1 → N/[NH+]=[C:1]1/CNS1.NC(=[NH:2])[N-:3]CO (exchange): broken C1–H4, N2–N3; formed H4–N2; reaction energy -37.1 ± 0.8 kcal/mol

N[NH:1]C1CNS1.OC[N:4]1N=[C:3]1[NH2:2] → N[NH2+:1]C1CNS1.OC[N-:4]N=[C:3]=[NH:2] (exchange): broken N2–H5, C3–N4; formed N1–H5; reaction energy 14.3 ± 0.8 kcal/mol

NC1=[N:2][N:3]1CO.NNC1SN[CH2:1]1 → NN[C@H]1SN[C@@H:1]1[NH:2]/C(N)=[N:3]\CO (two become one): broken C1–H4, N2–N3; formed C1–N2, H4–N2; reaction energy -63.9 ± 0.8 kcal/mol